Loss of ketene, calculated (electronic energies, gas phase; products apart; closed-shell steps only; from a machine-learned potential, ±0.6 kcal/mol)

(barrier, reaction energy; kcal/mol)
C#COC(N)=C=C → C=C=C=N.C=C=O: 27, -14
C#COC(=C)C(C)C → C#CC(C)C.C=C=O: 43, -2
C#COC(C)C(C)(C)N → C=C=O.C=CC(C)(C)N: 32, -13
C=C(O)OC(Cl)N(C)C=O → C=C=O.CN(C=O)C(O)Cl: 48, 8
CC(=O)C1COC1=O → C=C=O.OC1=CCO1: 67, 61
CNC(C)CCC(C)=O → C=C=O.CCC(C)NC: 92, 28